[1,4] hydrogen shift, calculated barrier and reaction energy (electronic energies, gas phase; closed-shell steps only; from a machine-learned potential)

barrier, reaction energy in kcal/mol
CN/C(=C\N)OB(C)C | C[NH2+][C-](C=N)OB(C)C | 37.8 ± 0.7 | 36.5 ± 0.6
C=CCO/C(C)=C/OCP | C=C[CH-]/[O+]=C(/C)COCP | 52.6 ± 0.7 | 36.8 ± 0.7
C=C(C=C(C)C)N(N)S | CC(C)=C/C(C)=[N+](\N)[S-] | 21.5 ± 0.7 | -12.5 ± 0.6
CC(=O)C1(CBr)CC(N=N)=N1 | C=C([O-])C1(CBr)CC(N=N)=[NH+]1 | 61.2 ± 0.8 | 44.2 ± 2.1
C=C(N)C(=C)OC | C=[O+][C-](C)C(=C)N | 58.8 ± 0.5 | 43.0 ± 0.5
C=C(CC)C(=O)NS | C=C(CC)/C(O)=[NH+]/[S-] | 10.7 ± 0.6 | 4.6 ± 0.6